[1,2] hydrogen shift, calculated (gas phase, no zero-point energy; closed-shell steps only)

(barrier, reaction energy; kcal/mol)
NC1=CCON=C1 | NC1=CCON[C]1 | 74.3 ± 0.5 | 32.3 ± 0.5
CC1=COC1C | C[C@@H]1O[C][C@@H]1C | 64.0 ± 0.2 | 36.2 ± 0.3
C/C=C1/CN=CNC1 | CC=C1CN[C]NC1 | 70.7 ± 0.6 | 23.2 ± 0.6
C=C(O[C@@H](C)NO)[C@H](N)PN | C=C(O[C@@H](C)[NH2+][O-])[C@H](N)PN | 50.5 ± 0.8 | 19.8 ± 0.8
C[C@@H]1C[C@@H](N)N=N1 | CC1CC(N)=[NH+][N-]1 | 66.2 ± 0.5 | 25.8 ± 0.5
S=c1occn1Cl | S=C1OC[C]N1Cl | 60.8 ± 0.5 | 34.4 ± 0.5